Computed reactions, easiest found (gas phase, no zero-point energy; products apart)

**N[C@@H]1OP[C@@](Cl)(SC=S)C1=O**
  N=CC(=O)C(Cl)(PO)SC=S   barrier 39.0 ± 0.8 kcal/mol, reaction energy 5.7 ± 0.8 kcal/mol
  NC1OPC(Cl)=C1OSC=S   barrier 42.4 ± 0.8 kcal/mol, reaction energy 22.5 ± 0.8 kcal/mol  ([3,3] sigmatropic shift)
  Cl.NC1OP=C(SC=S)C1=O   barrier 43.9 ± 0.8 kcal/mol, reaction energy -2.4 ± 0.8 kcal/mol  (loss of hydrogen chloride)
  N/C=C(/O)C(Cl)(P=O)SC=S   barrier 58.6 ± 2.1 kcal/mol, reaction energy 9.2 ± 0.8 kcal/mol